Computed reactions and their energies (gas phase, electronic energies; relative to the pair in contact; products in contact; machine-learned potential, ±0.4 kcal/mol)

reactant: COC[CH:1]=O.C[O-:2]
product: COC[C-:1]=O.C[OH:2]
bonds: broken C1–H3; formed H3–O2
reaction energy: +8.6 kcal/mol

reactant: C[O-:4].O=C[CH2:1][O:2][CH3:3]
product: C[OH:4].[O-]C=[CH2:1].[O:2]=[CH2:3]
bonds: broken C1–O2, C3–H5; formed H5–O4
reaction energy: -16.9 kcal/mol


reactant: C=[O+:2][CH3:3].CC(=O)CC=[O:1]
product: C=[O:2].CC(=O)C/C=[O+:1]/[CH3:3]
bonds: broken O2–C3; formed O1–C3
reaction energy: -0.9 kcal/mol


reactant: C[O+:4]=[CH2:3].O=[CH:1][Br:2]
product: C[O+:4]([CH:1]=O)[CH2:3][Br:2]
bonds: broken C1–Br2; formed C1–O4, Br2–C3
reaction energy: +0.5 kcal/mol

reactant: Br[CH:1]=[O:2].[O+](=[CH2:3])[CH3:4]
product: Br[CH2:1][O:2][CH2:3][O+]=[CH2:4]
bonds: broken C4–H5; formed C1–H5, O2–C3
reaction energy: +2.8 kcal/mol

reactant: Br[CH:1]=[O:2].C[O+:4]=[CH2:3]
product: C[O+:4]1[CH:1](Br)[O:2][CH2:3]1
bonds: formed C1–O4, O2–C3
reaction energy: +20.1 kcal/mol

reactant: BrC=[O:1].C=[O+:2][CH3:3]
product: Br/C=[O+:1]\[CH3:3].C=[O:2]
bonds: broken O2–C3; formed O1–C3
reaction energy: +5.1 kcal/mol

reactant: Br[CH:1]=[O:2].[O+](=[CH2:3])[CH3:4]
product: Br[CH:1]([OH:2])[CH2:3][O+]=[CH2:4]
bonds: broken C4–H5; formed C1–C3, O2–H5
reaction energy: -3.5 kcal/mol